Computed reactant, transition state and product (gas phase, no zero-point energy; ±0.8 kcal/mol)

CN1C(S)=C=C(F)OCC1N → CN1C(=S)C=C(F)OCC1N ([1,3] hydrogen shift)

Start (Å)
C 1.507 0.478 1.704
N 0.477 0.489 0.681
C -0.853 0.685 0.930
S -1.193 2.019 2.040
C -1.841 -0.020 0.343
C -1.942 -0.653 -0.809
F -2.795 -1.651 -1.029
O -1.255 -0.439 -1.945
C -0.087 0.347 -1.725
C 0.826 -0.150 -0.580
N 0.950 -1.588 -0.432
H 1.116 0.910 2.619
H 2.366 1.065 1.375
H 1.830 -0.545 1.898
H -2.459 1.646 2.254
H 0.457 0.283 -2.664
H -0.367 1.386 -1.542
H 1.827 0.221 -0.820
H 1.431 -1.990 -1.224
H 0.040 -2.027 -0.370

Saddle point (Å), 14.9 kcal/mol above the start
C 1.636 0.798 1.552
N 0.522 0.433 0.696
C -0.747 0.680 1.005
S -1.231 1.705 2.307
C -1.931 0.124 0.445
C -2.072 -0.464 -0.746
F -3.200 -1.081 -1.077
O -1.256 -0.564 -1.811
C -0.049 0.164 -1.693
C 0.851 -0.283 -0.529
N 0.905 -1.705 -0.267
H 1.262 1.030 2.546
H 2.160 1.669 1.156
H 2.320 -0.047 1.611
H -2.447 1.020 1.704
H 0.473 -0.022 -2.629
H -0.267 1.230 -1.604
H 1.861 0.039 -0.793
H 1.278 -2.198 -1.067
H -0.030 -2.061 -0.102

Product (Å), -40.5 kcal/mol from the start
C 1.638 0.907 1.538
N 0.518 0.505 0.698
C -0.737 0.830 1.079
S -1.017 1.804 2.400
C -1.921 0.308 0.390
C -2.083 -0.366 -0.757
F -3.287 -0.807 -1.087
O -1.230 -0.702 -1.714
C -0.004 0.017 -1.679
C 0.857 -0.302 -0.460
N 0.924 -1.705 -0.093
H 1.416 0.689 2.579
H 1.820 1.978 1.453
H 2.514 0.345 1.225
H -2.837 0.492 0.925
H 0.521 -0.305 -2.573
H -0.208 1.088 -1.736
H 1.865 0.004 -0.743
H 1.290 -2.257 -0.857
H -0.002 -2.057 0.117

Bond lengths, start to saddle to product (Å; atoms in order): S4–H15 1.34, 1.52, 2.69; C5–H15 2.61, 1.63, 1.08


BrCC1OS[BH-]1[N+]12CCC(C1)C2 → BrC[C@@H]1BN2CC[C@H](CSO1)C2

Start (Å)
Br 0.976 3.420 1.885
C 2.254 2.531 0.709
C 1.511 1.517 -0.126
B 1.122 0.144 0.639
S 2.619 -0.590 -0.305
O 2.454 0.944 -1.084
H 2.706 3.314 0.107
H 2.995 2.065 1.349
H 0.729 2.040 -0.688
H 1.070 0.079 1.837
C -1.877 -2.104 -0.252
C -0.522 -1.892 0.468
N -0.209 -0.483 0.074
C -0.555 -0.511 -1.401
C -1.997 -0.720 -0.895
C -1.555 0.184 0.270
H -2.687 -2.312 0.443
H -1.833 -2.901 -0.990
H 0.283 -2.528 0.107
H -0.574 -1.940 1.551
H -0.359 0.464 -1.833
H -0.051 -1.302 -1.949
H -2.865 -0.499 -1.504
H -1.468 1.238 0.025
H -1.977 0.035 1.262

Saddle point (Å), 45.0 kcal/mol above the start
Br 1.204 3.362 2.218
C 2.257 2.548 0.798
C 1.358 1.610 0.033
B 1.017 0.200 0.763
S 2.139 -0.546 -0.729
O 2.146 1.095 -1.101
H 2.634 3.362 0.187
H 3.073 2.020 1.281
H 0.519 2.180 -0.375
H 1.493 -0.017 1.845
C -1.727 -2.120 -0.223
C -0.629 -1.778 0.809
N -0.349 -0.375 0.538
C -0.364 -0.683 -1.672
C -1.734 -0.834 -1.055
C -1.584 0.219 0.038
H -2.695 -2.282 0.247
H -1.480 -3.001 -0.814
H 0.286 -2.357 0.670
H -0.970 -1.922 1.838
H -0.054 0.311 -1.968
H 0.010 -1.479 -2.305
H -2.565 -0.780 -1.766
H -1.408 1.223 -0.335
H -2.385 0.234 0.782

Product (Å), -32.9 kcal/mol from the start
Br 2.298 3.039 2.502
C 2.413 2.226 0.740
C 1.038 1.734 0.337
B 0.514 0.507 1.220
S 1.455 -0.190 -1.446
O 1.116 1.395 -1.081
H 2.783 2.993 0.068
H 3.130 1.413 0.821
H 0.351 2.584 0.368
H 1.186 0.030 2.080
C -0.997 -2.135 -0.104
C -1.043 -1.448 1.273
N -0.720 -0.065 0.945
C -0.130 -0.755 -2.096
C -1.279 -1.001 -1.121
C -1.536 0.222 -0.226
H -1.714 -2.951 -0.184
H 0.000 -2.544 -0.271
H -0.331 -1.847 1.988
H -2.048 -1.502 1.698
H -0.421 -0.033 -2.860
H 0.138 -1.682 -2.611
H -2.161 -1.227 -1.723
H -1.262 1.165 -0.689
H -2.586 0.263 0.073

Changing bonds at start, saddle and product (Å; atoms numbered as listed): B4–S5 1.92, 2.01, 2.91; N13–C14 1.52, 2.23, 3.17; S5–C14 3.36, 2.68, 1.80


CCSC#CO → C=C.OC=C=S (loss of ethylene)

Start (Å)
C 1.220 0.714 -0.826
C -0.195 1.253 -0.878
S -1.045 1.210 0.726
C -1.053 -0.442 1.046
C -1.071 -1.608 1.360
O -1.195 -2.885 1.638
H 1.695 0.803 -1.802
H 1.815 1.262 -0.097
H 1.214 -0.337 -0.541
H -0.209 2.311 -1.142
H -0.806 0.715 -1.601
H -0.447 -3.169 2.173

Saddle point (Å), 43.4 kcal/mol above the start
C 0.897 0.267 -0.858
C 0.972 1.395 -0.035
S -0.564 1.268 1.729
C -1.082 -0.207 1.365
C -0.958 -1.144 0.504
O -1.203 -2.447 0.286
H 1.700 -0.456 -0.815
H 0.400 0.364 -1.815
H -0.093 -0.565 -0.260
H 1.798 1.488 0.652
H 0.518 2.317 -0.366
H -1.758 -2.535 -0.492

Product (Å), 12.7 kcal/mol from the start
C 1.490 0.542 -1.572
C 1.232 1.359 -0.553
S -1.039 1.158 2.584
C -1.091 -0.066 1.620
C -1.089 -1.098 0.802
O -1.801 -2.241 1.087
H 2.200 -0.268 -1.480
H 1.001 0.664 -2.529
H -0.464 -1.065 -0.081
H 1.719 1.237 0.404
H 0.524 2.169 -0.644
H -2.057 -2.647 0.257

Changing bonds at start, saddle and product (Å; atoms numbered as listed): C1–H9 1.09, 1.42, 2.94; C2–S3 1.82, 2.34, 3.88; C5–H9 3.23, 1.29, 1.08